[1,3] hydrogen shift: 25 computed examples (electronic energies, gas phase; closed-shell steps only; from a machine-learned potential)

(reaction energy, barrier; kcal/mol)
O=C1CC(=O)N(C(F)(F)F)C(=O)N1>>O=C1CC(=O)N(C(F)(F)F)C(O)=N1  18.9 ± 0.9  48.0 ± 0.9
C#CCC(O)CN[N+](=O)[O-]>>C#CCC(O)C/N=[N+](\[O-])O  10.0 ± 0.7  40.6 ± 0.7
NN1C=CCC1>>[NH3+]N1[C-]=CCC1  70.4 ± 0.4  71.9 ± 0.4
COCC(O)CP(C)(C)=O>>COCC(O)C=P(C)(C)O  34.9 ± 0.7  62.8 ± 0.7
CC(=O)CN1C(=O)CC(=O)NC1=O>>CC(=O)CN1C(=O)CC(O)=NC1=O  13.7 ± 0.9  47.4 ± 0.9
O=C1CC(=O)N(OC(F)(F)F)C(=O)N1>>O=C1CC(=O)N(OC(F)(F)F)C(O)=N1  18.9 ± 1.0  50.0 ± 1.0
C=CC([O-])(C=C)CN>>C=[C-]C(O)(C=C)CN  23.6 ± 0.6  38.5 ± 0.6
C=CC([O-])(C=C)C(N)=O>>C=[C-]C(O)(C=C)C(N)=O  27.2 ± 0.6  39.1 ± 0.6
C=CC([O-])(C=C)C1CC1>>C=CC(O)(C=C)[C-]1CC1  29.4 ± 0.4  42.6 ± 0.4
O=C1CC(=O)N(CCl)C(=O)N1>>O=C1CC(O)=NC(=O)N1CCl  13.4 ± 0.8  47.2 ± 0.8
NN/C(=C/O)C(N)O>>N/N=C(/CO)C(N)O  -4.7 ± 0.6  63.5 ± 0.6
CSN1C(=O)CC(=O)NC1=O>>CSN1C(=O)CC(O)=NC1=O  13.8 ± 0.8  47.5 ± 0.8
C[C@H]1NC(=S)[C@@]1(S)Br>>C[C@H]1N=C(S)[C@@]1(S)Br  12.1 ± 0.6  50.5 ± 0.6
CC(=O)ON1C(=O)CC(=O)NC1=O>>CC(=O)ON1C(=O)CC(=O)N=C1O  19.4 ± 0.9  50.1 ± 0.9
CP(C)N1C(=O)CC(=O)NC1=O>>CP(C)n1c(=O)cc(O)[nH]c1=O  9.3 ± 0.8  65.4 ± 0.8
BCSN(C)NC(=C)N>>BCSN(C)NC(C)=N  -9.4 ± 0.6  56.6 ± 0.7
CCO/C(=C\C#N)NC>>CC[OH+]/C([CH-]C#N)=N/C  49.6 ± 0.6  54.6 ± 0.6
CCCC(=O)C(C)(O)O>>CC/C=C(\O)C(C)(O)O  10.1 ± 0.4  76.3 ± 0.4
C/N=C(\Cl)C(O)O[SiH3]>>CN/C(Cl)=C(\O)O[SiH3]  6.5 ± 0.6  75.2 ± 0.6
CC1=NC(=S)SC1>>C=C1CSC(=S)N1  -0.8 ± 0.5  70.5 ± 0.5
C=CN1C(=O)CC(=O)NC1=O>>C=CN1C(=O)CC(=O)N=C1O  19.1 ± 0.8  46.8 ± 0.8
COC(=S)C(O)C(C)=O>>COC(=S)/C(O)=C(/C)O  0.5 ± 0.6  60.0 ± 0.6
CS(=O)(=O)N1C(=O)CC(=O)NC1=O>>CS(=O)(=O)N1C(=O)CC(O)=NC1=O  13.1 ± 0.9  47.4 ± 0.9
CC(C)CC(O)CN[N+](=O)[O-]>>CC(C)CC(O)C/N=[N+](\[O-])O  7.1 ± 0.8  41.1 ± 0.8
N#C[CH-]c1ccncc1>>N#CCC1=C=C[N-]C=C1  39.2 ± 0.7  69.6 ± 0.6